Easiest reactions found, calculated (electronic energies, gas phase; products apart; closed-shell steps only)

C=CCOC(=O)COc1ccccc1
  C=CCO/C(O)=C\Oc1ccccc1   barrier 72.9 ± 0.6 kcal/mol   ΔE 27.8 ± 0.6 kcal/mol
  OC1(COc2ccccc2)CC=CO1   barrier 76.7 ± 0.6 kcal/mol   ΔE -2.0 ± 0.6 kcal/mol
  C=CCOC(=O)C=O.c1ccccc1   barrier 108.7 ± 0.7 kcal/mol   ΔE 11.6 ± 0.6 kcal/mol
C=CC(C#CC)OC(=O)CCC
  C=CC=C=C(C)OC(=O)CCC   barrier 42.8 ± 0.5 kcal/mol   ΔE -2.0 ± 0.5 kcal/mol
  CCCC(=O)OC1=CCC(C)=C1   barrier 72.7 ± 0.5 kcal/mol   ΔE -35.1 ± 0.5 kcal/mol
  C=CC(O)C#CC.CCC=C=O   barrier 78.7 ± 0.5 kcal/mol   ΔE 40.1 ± 0.5 kcal/mol
C=CC(OC(C)=O)c1ccc(C)cc1
  CC(=O)OC/C=C/c1ccc(C)cc1   barrier 40.9 ± 0.6 kcal/mol   ΔE -2.9 ± 0.6 kcal/mol
C=CCOC(=O)CC(=O)O
  C=CCOC(=C)O.O=C=O   barrier 33.7 ± 0.4 kcal/mol   ΔE 18.2 ± 0.4 kcal/mol
  CC1COC(=O)C=C(O)O1   barrier 59.3 ± 0.4 kcal/mol   ΔE 11.1 ± 0.4 kcal/mol
  C=CCO/C(O)=C/C(=O)O   barrier 65.0 ± 0.4 kcal/mol   ΔE 8.6 ± 0.4 kcal/mol
  C=C=C.O=C(O)CC(=O)O   barrier 65.5 ± 0.4 kcal/mol   ΔE 25.4 ± 0.4 kcal/mol
  C=CCOC(=O)C=C(O)O   barrier 67.8 ± 0.4 kcal/mol   ΔE 7.7 ± 0.4 kcal/mol
  O=C1CC(O)(O)CC=CO1   barrier 68.3 ± 0.4 kcal/mol   ΔE 8.0 ± 0.4 kcal/mol
  C=CCO.O=C=CC(=O)O   barrier 68.9 ± 0.4 kcal/mol   ΔE 34.3 ± 0.4 kcal/mol
  C=CCOC(=O)C=C=O.O   barrier 74.3 ± 0.4 kcal/mol   ΔE 31.1 ± 0.4 kcal/mol
  C=CCOC(C)=O.O=C=O   barrier 74.7 ± 0.4 kcal/mol   ΔE -7.9 ± 0.4 kcal/mol
  O=C(O)CC1(O)CC=CO1   barrier 77.2 ± 0.5 kcal/mol   ΔE 1.6 ± 0.4 kcal/mol
C=CC(C#CC)OC(=O)CC1CC1
  C=CC=C=C(C)OC(=O)CC1CC1   barrier 42.2 ± 0.5 kcal/mol   ΔE -2.2 ± 0.5 kcal/mol
  C=C=C1[C@H](C)[C@@H]1OC(=O)CC1CC1   barrier 57.6 ± 0.5 kcal/mol   ΔE 15.9 ± 0.5 kcal/mol
  C=CC(C#CC)OC(=O)CC(=C)C   barrier 70.5 ± 2.1 kcal/mol   ΔE -8.4 ± 0.5 kcal/mol
  CC1=CC(OC(=O)CC2CC2)=CC1   barrier 71.1 ± 0.5 kcal/mol   ΔE -35.1 ± 0.5 kcal/mol
  C=CC(O)C#CC.O=C=CC1CC1   barrier 77.9 ± 0.5 kcal/mol   ΔE 39.1 ± 0.5 kcal/mol
C=CC(C#CC)OC(=O)CS(C)(=O)=O
  C=CC=C=C(C)OC(=O)CS(C)(=O)=O   barrier 44.6 ± 1.0 kcal/mol   ΔE -2.0 ± 1.0 kcal/mol
  C=CC(C#CC)OC1(O)CS(=C)(=O)O1   barrier 73.9 ± 1.0 kcal/mol   ΔE 68.1 ± 1.0 kcal/mol